Lowest calculated barriers found (electronic energies, gas phase)

product, barrier, reaction energy (kJ/mol)

From CC(CO)C[BH2-][NH+]1CC(C#N)O1
C[C@H](CO)CBNC[C@@H](O)C#N	187 ± 9	-334 ± 4